Isomers, calculated energies in kcal/mol (gas phase, electronic energies; best shapes found; from a machine-learned potential, ±0.6 kcal/mol)

CC[C@H]1CNS[C@@H]1[C@@H](F)OC < CC[C@@H](C=N)[C@H](S)[C@@H](F)OC < C=NS[C@@H](CCC)[C@@H](F)OC
0.0, 5.3, 16.9

---

N#CC(O)Cc1ccccc1 < N#CC(O)C=C1C=CCC=C1 < N#C[C@H]1C[C@@]2(C=CC=CC2)O1 < C=C1C=CC=CC1N=C=CO
0.0, 31.1, 42.3, 68.1

---

O=CNC/C(O)=C(\O)C(O)Cl < O=C1CN[C@H](O)[C@]1(O)[C@H](O)Cl < NCC(=O)[C@](O)(C=O)[C@H](O)Cl < O[C@H]1N2C[C@@]2(O)[C@@]1(O)[C@H](O)Cl
0.0, 1.9, 6.1, 40.3

---

CC1=CCNC1=O < CC1=CCN=C1O < Cc1cc[nH]c1O < CC1=C(O)N=CC1
0.0, 11.2, 12.1, 19.9

---

CC1(C)CCC(CS)O1 < CCC(C)(C)OC1CS1 < C=C(S)OC(C)(C)CC < CCC(C)(C)OCC=S
0.0, 17.7, 20.7, 22.9

---

C=C1COC(=S)C(C)C1 < C=C1CC(CO)CC1=S < C=C(CO)CC(C)=C=S < C[C@]12C[C@@]1(CO)CC2=S
0.0, 0.6, 23.1, 25.0